Retro-[2+2] cycloaddition, calculated reaction energy and barrier (gas phase, electronic energies; products apart; closed-shell steps only)

(reaction energy, barrier; kJ/mol)
N[C@@]12CC[C@]1(F)CO2 → C=O.NC1=C(F)CC1: 77 ± 2, 182 ± 2
COC(=N)CC1CCC1 → C=C.C=CCC(=N)OC: 94 ± 3, 295 ± 9
COC1COC1=N → C=O.COC=C=N: 159 ± 2, 270 ± 2
COCC1(Cl)CNC1 → C=C(Cl)COC.C=N: 70 ± 2, 261 ± 9
CC[C@@]1(COC)ON[C@H]1O → CCC(=O)COC.N=CO: -176 ± 3, 178 ± 9
CCC(C)(S)N1C=NC1 → C#N.C=NC(C)(S)CC: -13 ± 3, 212 ± 9
C/N=N/C1CCO1 → C/N=N/C=O.C=C: 32 ± 2, 269 ± 2
C[C@@H]1OC(=O)[C@]12NCO2 → C=O.CC1OC(=O)C1=N: 21 ± 3, 181 ± 3
O=CC1=NC(Cl)S1 → N#CC=O.S=CCl: 48 ± 2, 226 ± 2
C[C@@H]1OC(=O)[C@]12NCO2 → C/C=C1\NCO1.O=C=O: -68 ± 3, 177 ± 3